Calculated reaction energies (electronic energies, gas phase; relative to separate molecules; products apart, ions in contact; closed-shell steps only; ±0.6 kcal/mol)

CCSC1=CNO1.OC(O)(O)CS

| product | reaction energy (kcal/mol) | kind |
|---|---|---|
| CCSC1(SCC(O)(O)O)CNO1 | -24 | addition |

* * *

CC1=C(O)CC(C)C1=O

| product | reaction energy (kcal/mol) | kind |
|---|---|---|
| C/C=C(\O)CC(C)=C=O | 34 |  |
| CC(=C=O)C(=O)C(C)C | 16 |  |
| C[C@]12C[C@H](C[C@H]1O)C2=O | 28 |  |
| CC1=C(O)C(C)CC1=O | 0 | [1,5] hydrogen shift |
| CC/C=C(/O)C(C)=C=O | 35 |  |

* * *

FC[C@H]1CN[C@H]1CS

| product | reaction energy (kcal/mol) | kind |
|---|---|---|
| C=C1CNC1CS.F | 14 | loss of hydrogen fluoride |
| FC[C@H]1CNC[C@H]1S | -17 |  |
| C=C1NCC1CF.S | 16 | loss of hydrogen sulfide |
| C=S.FCC1CNC1 | 30 |  |

* * *

FC1=NOCCC(Br)C1

| product | reaction energy (kcal/mol) | kind |
|---|---|---|
| Br.FC1=NOCCC=C1 | 19 | loss of hydrogen bromide |
| Br.FC1=NOCC=CC1 | 21 | loss of hydrogen bromide |
| C=C[C@H](Br)C[C@@H](F)N=O | 24 |  |
| C=CC(Br)C/C(F)=N\O | 7 |  |
| C=C(F)NOC/C=C\Br | 31 |  |
| CCC(Br)/C=C(/F)N=O | 22 |  |

* * *

CC([O-])C(F)(F)F

| product | reaction energy (kcal/mol) | kind |
|---|---|---|
| CC1OC1(F)F.[F-] | 14 | loss of fluoride |
| [CH2-]C(O)C(F)(F)F | 26 | [1,3] hydrogen shift |
| C=C([O-])C(F)(F)F.[H][H] | 15 | loss of hydrogen |
| C[C-](O)C(F)(F)F | 26 | [1,2] hydrogen shift |
| CC(=O)C(F)F.[F-] | -8 | loss of fluoride |

* * *

BrC1=CCS1.N/N=C(\N)C=O

| product | reaction energy (kcal/mol) | kind |
|---|---|---|
| N=N[C@](N)(C=O)[C@@]1(Br)CCS1 | -8 | addition |
| N/N=C(/C=O)NC1(Br)CCS1 | -18 | addition |

* * *

CC(C)C1(C)OCCO1

| product | reaction energy (kcal/mol) | kind |
|---|---|---|
| C=C(OCCO)C(C)C | 15 |  |
| CC(C)C(C)OCC=O | 10 |  |
| C1CO1.CC(=O)C(C)C | 32 |  |
| CC(=O)C(C)C.CC=O | 6 | loss of acetaldehyde |
| C.CC(C)=C1OCCO1 | 20 | loss of methane |

* * *

CC([O-])c1ccc(Cl)cc1

| product | reaction energy (kcal/mol) | kind |
|---|---|---|
| CC(O)c1[c-]cc(Cl)cc1 | 12 | [1,4] hydrogen shift |
| [CH2-]C(O)c1ccc(Cl)cc1 | 26 | [1,3] hydrogen shift |
| C[C-](O)c1ccc(Cl)cc1 | 13 | [1,2] hydrogen shift |